Lowest calculated barriers found (gas phase, no zero-point energy; reactants and products apart; from a machine-learned potential)

{"reactant": "OCCC(F)Br.SC1=COCC1", "reactions_ev": [{"product": "F[C@H](Br)CCO[C@H]1OCC[C@@H]1S", "barrier": 1.96, "reaction_energy": -0.85, "error": 0.04, "type": "addition"}, {"product": "O[C@H]1OCC[C@@]1(S)CC[C@H](F)Br", "barrier": 3.23, "reaction_energy": -1.33, "error": 0.04}]}

---

{"reactant": "C=Nc1ccsn1.CN(C)CC=S", "reactions_ev": [{"product": "CN(C)CC1SCN=C2C=CSN21", "barrier": 0.5, "reaction_energy": -0.94, "error": 0.04, "type": "[4+2] cycloaddition"}, {"product": "CN(C)/C=C/SCNc1ccsn1", "barrier": 0.77, "reaction_energy": -1.36, "error": 0.04, "type": "addition"}, {"product": "CN(C)/C=C/SN(C)c1ccsn1", "barrier": 1.18, "reaction_energy": -0.95, "error": 0.04, "type": "addition"}]}

---

{"reactant": "CCN=C=C(C)CN", "reactions_ev": [{"product": "C=C.CC(C#N)CN", "barrier": 1.67, "reaction_energy": -0.21, "error": 0.03, "type": "loss of ethylene"}, {"product": "CC/N=C1\\NCC1C", "barrier": 3.25, "reaction_energy": -0.48, "error": 0.02}]}

---

{"reactant": "Clc1ccc(N2CCCO2)cc1", "reactions_ev": [{"product": "O=CCC/N=C1/C=CC(Cl)=CC1", "barrier": 2.04, "reaction_energy": -0.4, "error": 0.04}, {"product": "O=CCC/N=C1\\C=CC(Cl)=CC1", "barrier": 2.7, "reaction_energy": -0.29, "error": 0.1}]}